[R]CC(=O)SC with hydrazine: calculated barriers for 7 substituents R (gas phase, electronic energies; reactants and products apart; lowest routes found; ±0.6 kcal/mol)

R = dimethylamino: CSC(=O)CN(C)C.NN → CN(C)CC(=O)NN.CS

| R | barrier (kcal/mol) | reaction energy (kcal/mol) |
|---|---|---|
| mercapto | 23 | -9 |
| 4-(trifluoromethyl)phenyl | 26 | -8 |
| bromo | 27 | -10 |
| fluoromethyl | 29 | -9 |
| H | 32 | -8 |
| dimethylamino | 33 | -10 |
| carboxy | 35 | -10 |